Calculated reactions, lowest barriers found (electronic energies, gas phase; relative to separate molecules; ±1.6 kJ/mol)

reaction, reaction energy, barrier (kJ/mol)
C=C=CC=O.C=COC>>C=C1C=COC(OC)C1,-195,75
C=C=CC=O.C=COC>>COC(C)CC#CC=O,-80,177
C=C=CC=O.C=COC>>C=COCC(=C)/C=C\O,-123,222